Calculated reactions, lowest barriers found (gas phase, no zero-point energy; products apart)

**CNC(=S)N=O**

| product | reaction energy (kJ/mol) | barrier (kJ/mol) | kind |
|---|---|---|---|
| C/N=C1\SN1O | +92 ± 2 | 141 ± 9 |  |
| CNC1=NOS1 | +58 ± 2 | 158 ± 9 | ring closure (ring of 4) |
| C/N=C(\[S-])[NH+]=O | +103 ± 9 | 177 ± 2 | [1,3] hydrogen shift |
| C/N=C(/S)N=O | +61 ± 9 | 194 ± 2 | [1,3] hydrogen shift |
| C=[NH+]/C([S-])=N\O | +79 ± 2 | 203 ± 2 | [1,5] hydrogen shift |
| CSC(=N)N=O | +23 ± 2 | 305 ± 2 | [1,3] shift of a group |


**CN(N)C(C)(CN)SN**

| product | reaction energy (kJ/mol) | barrier (kJ/mol) | kind |
|---|---|---|---|
| C[C-](CN)[N+](C)=N.NS | +142 ± 3 | 175 ± 3 |  |
| C=C(CN)N(C)N.NS | +98 ± 3 | 182 ± 3 |  |
| C=N.CC(SN)N(C)N | +91 ± 3 | 406 ± 3 |  |
| CC(CN)SN.CN=N | +54 ± 3 | 436 ± 3 |  |


**CC1=C=CC(N)=CC1C**

| product | reaction energy (kJ/mol) | barrier (kJ/mol) | kind |
|---|---|---|---|
| CC#C/C=C(N)\C=C\C | -65 ± 3 | 101 ± 3 | ring opening |
| C[C@@H]1C#CC=C(N)[C@H]1C | +57 ± 3 | 315 ± 3 | [1,5] shift of a group |
| C[C@@H]1[C@@H]2C(N)=C=C[C@]12C | +67 ± 3 | 323 ± 3 |  |